Isomers, calculated energies in kcal/mol (gas phase, electronic energies; best shapes found; from a machine-learned potential, ±0.6 kcal/mol)

isomer,energy
C=C(OC#N)C(C)=C(C)C,0.0
C/C(OC#N)=C1\CC1(C)C,12.3
CC1(C)C=C1C1(C)OC1=N,41.3

---

isomer,energy
CCCC(=O)C(S)CCl,0.0
CCC[C@]1(O)S[C@H]1CCl,10.1
CCC/C(O)=C(\S)CCl,10.1
CC/C=C(\O)C(S)CCl,11.0
CC/C=C(/O)C(S)CCl,11.9